Addition: 25 computed examples (gas phase, electronic energies; relative to separate molecules; closed-shell steps only; from a machine-learned potential)

barrier in eV
CC#CC#CBr.NC(N)C(=O)Br → C/C(=C\C#CBr)OC(Br)=C(N)N: 1.68 ± 0.04
NC(=O)ONO.S=c1occn1Cl → NC(=O)ONOC1(S)OC=CN1Cl: 1.59 ± 0.04
FC1CSSC1.NC#CON → N[C][C@H](ON)[C@@H]1SSC[C@H]1F: 1.83 ± 0.03
CC(C)=C(C)O.NC1=C(CCl)C1 → C[C@H](O)C(C)(C)[C@@]1(CCl)CC1=N: 1.87 ± 0.04
C=CC1C=C1Cl.CC(O)SCO → C[C@](O)(CC[C@H]1C=C1Cl)SCO: 3.66 ± 0.04
CC/C(P)=N\P.OCNOCF → CCC(P)(NP)OCNOCF: 1.79 ± 0.04
C=C(F)N=O.ClC1OC12CC2 → O/N=C(/F)CC1(Cl)OC12CC2: 1.62 ± 0.03
C=c1nnn(C)c1=C=N.O=C(O)CP → C=C1N=NN(C)C1C(=N)OC(=O)CP: 1.05 ± 0.04
CCN(N)CC.OCC(=S)C=S → CCN(N)CCC(S)C(=S)CO: 2.64 ± 0.04
C=C(O)CCP.NCOC(N)=O → NCOC(N)(O)CC(=O)CCP: 1.42 ± 0.04
CC1C=C1CS.O/N=C\S → C[C@H]1C[C@@]1(CS)O/N=C\S: 1.80 ± 0.03
NC(=O)ONO.S=c1occn1Cl → N=C(ONO)OC1CN(Cl)C(=S)O1: 2.25 ± 0.04
N#CN=S.O=C1CCC1 → N#C/N=[SH]/C1CCC1=O: 1.19 ± 0.09
C=c1nnn(C)c1=C=N.O=C(O)CP → Cn1nnc(CC(P)C(=O)O)c1C=N: 1.23 ± 0.10
C=c1nnoc1=C.CC([SiH3])(P)S → Cc1nnoc1CSC(C)([SiH3])P: 1.00 ± 0.09
C=C(N)BC.O=C1CCBO1 → C[BH2-]C(=[NH2+])CB1CCC(=O)O1: -0.13 ± 0.03
CC#CC#CBr.NC(N)C(=O)Br → C=C=C(C#CBr)OC(Br)C(N)N: 2.28 ± 0.04
NCSC1=CN1.O/C=C\NO → NCSC1([NH+](O)/C=C\[O-])CN1: 0.27 ± 0.03
NC#CN=S.O[C@H]1N[C@]1(O)F → NC(=C=NS)[C@]1(O)N[C@]1(O)F: 1.92 ± 0.03
NC(=O)ONO.S=c1occn1Cl → N=C(ONO)OC1COC(=S)N1Cl: 2.04 ± 0.04
BrC1=C[C@H]2O[C@@H]12.C=C(Cl)C(O)F → C=C(Cl)[C@@H](F)O[C@]1(Br)C[C@H]2O[C@H]21: 1.83 ± 0.04
C=C1CC1C#N.CP/C(O)=N/O → CP/C(O)=N/O[C@]1(C)C[C@H]1C#N: 2.06 ± 0.04
C#CN1OC1N.NSC(N)=C=O → C=C(C(=O)C(=N)SN)N1OC1N: 0.98 ± 0.04
C=CC1C=C1Cl.CC(O)SCO → C[C@H](OCC[C@@H]1C=C1Cl)SCO: 2.65 ± 0.04
CC(N)(N)C=O.NSSCNO → CC(N)(N)C(O)ONCSSN: 1.40 ± 0.04